Ring closure (ring of 5): 11 computed examples (electronic energies, gas phase; closed-shell steps only; from a machine-learned potential)

barrier, reaction energy in kcal/mol
[NH+]#CCCC(=O)O>>N=C1CCC(=[OH+])O1  3.5 ± 0.5  +2.7 ± 0.5
C=C(C)CC#[NH+]>>C[C+]1C[C]NC1  58.3 ± 0.4  +46.7 ± 0.4
C=C(Cl)OC(C)=C(C)C>>C[C-]1[O+]=C(Cl)CC1(C)C  66.9 ± 2.1  +26.8 ± 2.1
[NH+]#CCc1ccc(Cl)cc1>>ClC1=CC2N[C]CC2=C[CH+]1  63.8 ± 2.1  +63.3 ± 0.7
CC(=O)CCC#[NH+]>>CC1=[O+]C(=N)CC1  0.5 ± 0.5  -1.8 ± 0.5
C=C(OC=C=S)PO>>[OH+]=[PH]=C1CC([S-])=CO1  21.7 ± 0.6  -3.6 ± 2.1
C/C=C(/F)S/C(C)=N/C>>C[C-]1[S+]=C(F)C(C)N1C  30.8 ± 0.7  +28.5 ± 0.7
C=CCC#[NH+]>>[C]1C[CH+]CN1  64.4 ± 2.0  +54.7 ± 2.0
C=C=CCC(N)F>>C=C1[CH-]CC(F)[NH2+]1  40.9 ± 0.5  +36.4 ± 0.5
C=CC[O+]=C>>[CH+]1CCOC1  30.5 ± 0.2  +21.2 ± 0.2
[NH+]#CCc1ccccc1>>[C]1CC2=C[CH+]C=CC2N1  61.2 ± 0.7  +60.1 ± 0.7